Easiest reactions found, calculated (electronic energies, gas phase; relative to separate molecules; products apart, ions in contact; closed-shell steps only; machine-learned potential)

reaction, reaction energy, barrier (kcal/mol)
COOCN=O.C[C@@]12C=C[C@@H]1O2 >> COO/C=N\O[C@@H]1C[C@@]2(C)O[C@@H]12  -52.3 ± 0.8  22.5 ± 0.8
Oc1cc(Cl)ccn1 >> O=c1cc(Cl)cc[nH]1  +0.5 ± 0.6  37.9 ± 0.6
Oc1cc(Cl)ccn1 >> Oc1cc(Cl)c[c-][nH+]1  +49.3 ± 0.6  92.0 ± 0.6
Oc1cc(Cl)ccn1 >> OC1=NC=C=C(Cl)C1  +71.2 ± 0.6  115.6 ± 0.6
CC1(C(=O)C=O)CN1 >> CC1([C]O)CN1.[C-]#[O+]  +47.1 ± 0.6  64.8 ± 0.6
CC1(C(=O)C=O)CN1 >> C=C(CN)C(=O)C=O  -7.6 ± 0.6  67.5 ± 0.6
C=C1CC1(C)NOCC >> C=CC/C(C)=N/OCC  -32.5 ± 0.6  47.4 ± 0.6
C=C1CC1(C)NOCC >> C=C(C)C(C)=N.CC=O  -55.6 ± 0.6  47.9 ± 2.1
CC#Cc1ccnc(O)c1 >> CC#Cc1cc[nH]c(=O)c1  +0.7 ± 0.7  37.9 ± 0.7
CC#Cc1ccnc(O)c1 >> CC#CC1=CC=NC(=O)C1  +23.0 ± 0.7  73.8 ± 0.7
C=P(C)(C)C.CS(=O)(=O)OCN >> C=S(=O)([O-])OCN.C[P+](C)(C)C  +4.8 ± 0.8  14.3 ± 0.8